Lowest calculated barriers found (electronic energies, gas phase; relative to the pair in contact; products in contact; ±0.02 eV)

Reactions of CS(=O)(=O)CC=N.[Cl-]

| product | barrier (eV) | reaction energy (eV) |
|---|---|---|
| CS(=O)[O-].N=CCCl | 1.95 | 1.10 |
| C=S(C)(=O)[O-].N=CCl | 2.85 | 2.51 |

Reactions of N=CCC(N)=O.[N-]=[N+]=[N-]

| product | barrier (eV) | reaction energy (eV) |
|---|---|---|
| NC(=O)CC1N=N[N-]N1 | 1.55 | 0.90 |
| C=C(N)[O-].[N-]=[N+]=NC=N | 2.57 | 2.03 |

Reactions of C=[NH2+].N#CCC=N

| product | barrier (eV) | reaction energy (eV) |
|---|---|---|
| C=N.N#CCC=[NH2+] | 0.08 | 0.05 |